Loss of hydrogen fluoride: 5 computed examples (gas phase, electronic energies; products apart; closed-shell steps only; ±0.6 kcal/mol)

(barrier, reaction energy; kcal/mol)
- NCC(F)(CO)PO → F.NC/C(CO)=P/O: 49, 6
- CN(F)C1(NN)C=CCC1 → C=NC1(NN)C=CCC1.F: 50, -27
- O=C1N=NC(O)(F)CO1 → F.O=C1COC(=O)N=N1: 50, 15
- C[C@]1(F)CC[C@@H]1C(F)=S → CC1(F)CCC1=C=S.F: 65, 24
- C=CCC1(F)C=CCB1N → C=C/C=C1/C=CCB1N.F: 69, 2